Calculated relative energies of isomers, kJ/mol (electronic energies, gas phase; best shapes found; ±3 kJ/mol)

CSC1(F)N=C(F)SN=CN1 < CSC1(F)NC=NN1C(F)=S < CS\C(F)=N/C=N\N=C(\F)S < CSC1(F)N[C]NN1C(F)=S
0, 23, 82, 140